Calculated reactions, lowest barriers found (gas phase, no zero-point energy; relative to separate molecules; products apart, ions in contact; closed-shell steps only)

reaction, barrier, reaction energy (eV)
C/C=C1/CN1N.CO[C@@H]1S[C@H]1N -> CC[C@@]1(N[C@@H]2S[C@H]2OC)CN1N | 2.22 ± 0.04 | -1.34 ± 0.04
CC/C=C\[C@@H]1C[C@@H]1Cl -> C/C=C/C=C/CCCl | 2.67 ± 0.03 | -0.61 ± 0.02
CC/C=C\[C@@H]1C[C@@H]1Cl -> C/C=C\C=C\C(C)Cl | 2.87 ± 0.03 | -0.65 ± 0.02
CCOC(CC)SCCCl -> C/C=C/OCC.SCCCl | 2.53 ± 0.03 | 0.92 ± 0.03
CCOC(CC)SCCCl -> C=CSC(CC)OCC.Cl | 2.65 ± 0.03 | 0.79 ± 0.03
CCOC(CC)SCCCl -> CCC1SCC[O+]1CC.[Cl-] | 2.69 ± 0.03 | 1.47 ± 0.03
CCOC(CC)SCCCl -> C/C=C/SCCCl.CCO | 3.02 ± 0.03 | 0.81 ± 0.03
CC(C)=C=C1COCC1C -> C=CCOCC#CC(C)C | 2.46 ± 0.02 | 1.09 ± 0.02
CC(C)=C=C1COCC1C -> C=C(C=C(C)C)C(C)C=O | 3.18 ± 0.02 | -0.54 ± 0.02
CC(C)=C=C1COCC1C -> C=C(C)C(=C=C(C)C)CO | 3.59 ± 0.02 | 0.20 ± 0.02
CC(C)=C=C1COCC1C -> CC(C)=C=C(C=O)C(C)C | 3.79 ± 0.09 | -0.32 ± 0.02
CPCCS.S=C1CC=NO1 -> CPCCSC(=S)C/C=N\O | 1.70 ± 0.03 | -0.41 ± 0.03
CPCCS.S=C1CC=NO1 -> CP(CCS)SC1CC=NO1 | 2.02 ± 0.03 | -1.19 ± 0.03
CPCCS.S=C1CC=NO1 -> CPCCSSC1CC=NO1 | 2.51 ± 0.09 | -0.70 ± 0.03
C[Si@@H]1C[C@H](F)C(=N)O1 -> C=CC(=N)O[SiH](C)F | 1.82 ± 0.02 | -1.53 ± 0.02
C[Si@@H]1C[C@H](F)C(=N)O1 -> C[SiH]1C=CC(=N)O1.F | 2.48 ± 0.02 | 0.30 ± 0.02
C[Si@@H]1C[C@H](F)C(=N)O1 -> C[Si@@H](O)C[C@H](F)C#N | 2.73 ± 0.02 | 0.06 ± 0.02
C[Si@@H]1C[C@H](F)C(=N)O1 -> C[Si@@H]1C[C@H](F)C(=O)N1 | 2.79 ± 0.03 | -0.23 ± 0.02
C[Si@@H]1C[C@H](F)C(=N)O1 -> C[SiH]1CC(F)=C(N)O1 | 3.26 ± 0.03 | 0.43 ± 0.02
C[Si@@H]1C[C@H](F)C(=N)O1 -> C=[SiH]CC(F)C(=N)O | 3.50 ± 0.03 | 2.81 ± 0.02
CSC=C=C(O)Cl -> CSC=C=C=O.Cl | 1.55 ± 0.02 | 0.06 ± 0.02
CSC=C=C(O)Cl -> C#CC(=O)Cl.CS | 1.62 ± 0.02 | 0.51 ± 0.02
CSC=C=C(O)Cl -> CS/C=C\C(=O)Cl | 1.83 ± 0.02 | -1.55 ± 0.02
CSC=C=C(O)Cl -> C#CC(O)Cl.C=S | 2.23 ± 0.02 | 1.35 ± 0.02
CSC=C=C(O)Cl -> C/C(C=S)=C(/O)Cl | 2.93 ± 0.02 | -1.04 ± 0.02
CC[C@@H]1C[C@H]1/C=C/SC -> C=C(/C=C\CSC)CC | 2.53 ± 0.03 | -0.20 ± 0.03
O=C=C(OC1=CCC1)C(=O)Br -> O=C(Br)[C@@]12O[C@@]13CC[C@H]3C2=O | 1.51 ± 0.03 | 0.70 ± 0.03
O=C=C(OC1=CCC1)C(=O)Br -> C=CC(=C)OC(=C=O)C(=O)Br | 1.57 ± 0.03 | -0.39 ± 0.03
O=C=C(OC1=CCC1)C(=O)Br -> O=C=C1OC2=CC[C@@H]2[C@@]1(O)Br | 2.73 ± 0.03 | 0.99 ± 0.03
CCC(C)(N)CCNN -> CCC(C)(N)CC=N.N | 3.29 ± 0.03 | -0.58 ± 0.03
CCC(C)(N)CCNN -> C.CCC(=N)CCNN | 3.73 ± 0.09 | 0.50 ± 0.03
CCC(C)(N)CCNN -> C/C=C(/C)N.CCNN | 4.23 ± 0.09 | 0.74 ± 0.03
CCC(C)(N)CCNN -> CCC(C)=N.CCNN | 4.31 ± 0.03 | 0.60 ± 0.03
CCC(C)(N)CCNN -> CC.CC(=N)CCNN | 4.32 ± 0.03 | 0.63 ± 0.03
O=NC1(F)C=CCO1 -> ON1[C@@H]2C=CO[C@@]21F | 1.75 ± 0.02 | 0.51 ± 0.03
O=NC1(F)C=CCO1 -> C=CC(N=O)C(=O)F | 2.12 ± 0.09 | -0.25 ± 0.02
O=NC1(F)C=CCO1 -> F.O=Nc1ccco1 | 2.51 ± 0.09 | -0.10 ± 0.02
CN1COC1(C)CCN -> C/N=C(\C)CCN.C=O | 1.65 ± 0.03 | 0.20 ± 0.03
CN1COC1(C)CCN -> C=NC.CC(=O)CCN | 1.79 ± 0.03 | -0.14 ± 0.03